Loss of ketene: 11 computed examples (gas phase, electronic energies; products apart; closed-shell steps only; machine-learned potential)

(reaction energy; kcal/mol)
- C=COC(C)(O)C(=C)CC → C=C=O.CC/C(C)=C(\C)O: 8.3 ± 0.4
- C=C(F)OC(=N)CC → C=C=O.CCC(=N)F: 6.9 ± 0.6
- COC(O)(C=C=O)CO → C=C=O.COC(=O)CO: -3.5 ± 0.4
- C=C(O)C(C)(CC)[SiH2]F → C=C=O.CCC(C)[SiH2]F: 17.7 ± 0.6
- C#CO/N=C/CCC → C=C=O.CCCC#N: -66.6 ± 0.6
- C=CC(S)C(C)=O → C/C=C\S.C=C=O: 24.8 ± 0.5
- C/C=C(/C)NC(C)=O → C=C=O.CCC(C)=N: 34.4 ± 0.6
- C=COC/C(=C\C)C(C)NC → C=C(CC)C(C)NC.C=C=O: 4.3 ± 0.8
- C=C(F)OC#N → C=C=O.N#CF: 12.9 ± 0.4
- C=N[Si](C)(Cl)C(C)=O → C/N=[Si](/C)Cl.C=C=O: 47.2 ± 0.6
- C=C(O)N1SC1C → C=C=O.CC1NS1: 14.9 ± 0.5